Isomers by computed energy, kJ/mol (gas phase, electronic energies; best shapes found; from a machine-learned potential, ±3 kJ/mol)

COC(Cl)CC(=O)C(=O)Cl < O[C@]12CO[C@H](C1)OC2(Cl)Cl < COC1CC(=O)C(Cl)(Cl)O1 < COC(Cl)(Cl)C(=O)CC=O < COC1C=C(O)C(Cl)(Cl)O1 < COC(C=C=O)OC(Cl)Cl
0, 1, 17, 47, 55, 104

CN/C(=C\C=O)[SiH2]P < C/N=C(/C=C\O)[SiH2]P < C/N=C(/CC=O)[SiH2]P < CO/C=C\C(=N)[SiH2]P < CNC1(CC=O)[SiH2]P1 < CNC(=C=CO)[SiH2]P
0, 27, 41, 83, 90, 126